Isomers by computed energy, kJ/mol (gas phase, no zero-point energy; best shapes found; from a machine-learned potential)

| isomer | energy |
|---|---|
| O=C1CCC1 | 0 |
| CCC=C=O | 5 ± 1 |
| C=CC(=C)O | 20 ± 1 |
| OC1=CCC1 | 61 ± 1 |

| isomer | energy |
|---|---|
| NSC(=O)C(=O)S | 0 |
| NSC(=O)C(O)=S | 7 ± 2 |
| NSC1(O)SC1=O | 103 ± 2 |

| isomer | energy |
|---|---|
| C=C(CC)C/N=C\C(N)=S | 0 |
| C=C1S[C@@H](N)C=NC[C@@H]1C | 4 ± 3 |
| C=NCC1(N)C/C(=C\C)S1 | 34 ± 3 |
| C=N/C=C(/N)SC(=C)CC | 55 ± 3 |
| C=C(CC)SC1(N)C=NC1 | 99 ± 3 |
| CC[C-](C)[S+]1CN=CC1=N | 195 ± 3 |

| isomer | energy |
|---|---|
| C=CC(=N)SO | 0 |
| C=CC(N)=S=O | 3 ± 2 |
| C=CC(=[NH2+])O[S-] | 33 ± 2 |
| C=CC1(N)OS1 | 61 ± 2 |

| isomer | energy |
|---|---|
| C=C/C=C/B(O)O | 0 |
| C=C/C=C\B(O)O | 5 ± 2 |
| OB(O)C1C=CC1 | 49 ± 2 |
| OB1O[C@H]2C[C@@H]1C2 | 59 ± 2 |

| isomer | energy |
|---|---|
| COC1=C(C=O)SSCN1 | 0 |
| COC(/N=C\S)=C(/S)C=O | 70 ± 3 |
| C=N/C(OC)=C(/C=O)SS | 81 ± 3 |
| CO/C(=N/CS)C(=S)C=O | 87 ± 3 |
| CO[C@@]1(/N=C\S)S[C@H]1C=O | 91 ± 3 |
| COC(/[NH+]=C/S)=C(/[S-])C=O | 138 ± 3 |